Calculated relative energies of isomers, kJ/mol (electronic energies, gas phase; best shapes found; from a machine-learned potential, ±2 kJ/mol)

C=C1C=C1ON < NOC1=CC=C1 < NOC1=C2CC21
0, 31, 79

C/N=C(\F)CCNC < C=NCCC(F)NC < CNC/C=C(\F)NC
0, 14, 39

C/C(=C/CO)C1=CNC1 < CC1=C2CN[C@@H]2[C@@H]1CO < C[C@@H]1[C@@H](CO)[C@H]2N3C[C@]123
0, 122, 129

N#CC/C(O)=C/C(=O)CCl ≈ N#CCC(=O)/C=C(\O)CCl < O=C(/C=C(\O)C1C=N1)CCl
0, 0, 170

BrC1C=CC=C1 < Br/C=C1/C=CC1 < Br[C@H]1[C@H]2C=C[C@@H]12
0, 114, 197

C=C1C(=C)[C@@H](CC)[C@@H]1C < CC#CCC(C)/C=C\C ≈ C=C=C(C)C(C)/C=C/C
0, 31, 31